Easiest reactions found, calculated (gas phase, electronic energies; relative to the pair in contact; products in contact; machine-learned potential)

reaction, barrier, reaction energy (kJ/mol)
O=C(O)CC1CS1.[Cl-]>>O=C(O)CC(Cl)C[S-],71 ± 2,35 ± 2
O=C(O)CC1CS1.[Cl-]>>O=C(O)/C=C/CS.[Cl-],110 ± 3,-6 ± 2
O=C(O)CC1CS1.[Cl-]>>C=CCC(=O)O.[S-]Cl,140 ± 3,110 ± 3
O=C(O)CC1CS1.[Cl-]>>C=CC[S-].Cl.O=C=O,150 ± 2,117 ± 2
OC1CS1.[Cl-]>>OC(Cl)C[S-],90 ± 2,41 ± 1